Calculated reactions, lowest barriers found (gas phase, no zero-point energy; products apart, ions in contact; closed-shell steps only)

CC(Br)CCO

| product | reaction energy (kcal/mol) | barrier (kcal/mol) |
|---|---|---|
| Br.C/C=C\CO | 24.0 ± 0.5 | 57.5 ± 0.5 |
| Br.C=CCCO | 23.3 ± 0.5 | 58.5 ± 0.4 |
| C=CC.OCBr | 26.1 ± 0.4 | 67.3 ± 0.6 |
| OCCCCBr | 2.6 ± 0.4 | 68.4 ± 0.4 |
| C=CC(C)Br.O | 13.0 ± 0.4 | 69.8 ± 0.4 |
| CC(Br)CC=O.[H][H] | 25.4 ± 0.4 | 92.7 ± 0.5 |
| C=O.CC(C)Br | 18.8 ± 0.4 | 95.6 ± 0.4 |

* * *

C#CC(Br)CCN

| product | reaction energy (kcal/mol) | barrier (kcal/mol) |
|---|---|---|
| NCCC=C=CBr | -1.1 ± 0.5 | 50.4 ± 2.1 |
| Br.C#C/C=C/CN | 15.9 ± 0.5 | 51.8 ± 0.5 |
| NCCC1C=C1Br | 19.6 ± 0.5 | 62.1 ± 2.1 |
| C#CC(CN)CBr | -2.7 ± 0.5 | 68.5 ± 0.5 |
| BrC1C=CNCC1 | -38.2 ± 0.5 | 79.7 ± 2.1 |
| C#CC(C)Br.C=N | 21.0 ± 0.5 | 105.0 ± 0.5 |

* * *

CC(=O)NCCBr

| product | reaction energy (kcal/mol) | barrier (kcal/mol) |
|---|---|---|
| C/C(O)=N\CCBr | 13.5 ± 0.5 | 46.5 ± 0.5 |
| Br.C=CNC(C)=O | 19.1 ± 0.5 | 60.8 ± 0.5 |
| C=CBr.CC(=N)O | 34.2 ± 0.5 | 63.6 ± 0.5 |
| CC(=O)NC(C)Br | -1.8 ± 0.5 | 63.8 ± 0.5 |
| C=C=O.NCCBr | 42.6 ± 0.5 | 76.3 ± 0.5 |
| C.O=C=NCCBr | 17.4 ± 0.5 | 87.3 ± 0.5 |

* * *

CC(Br)P(C)C

| product | reaction energy (kcal/mol) | barrier (kcal/mol) |
|---|---|---|
| Br.C=CP(C)C | 23.4 ± 0.5 | 42.6 ± 0.4 |
| CC(C)P(C)Br | -15.1 ± 0.4 | 56.6 ± 0.5 |

* * *

COc1ccc(C(Br)CCN)cc1

| product | reaction energy (kcal/mol) | barrier (kcal/mol) |
|---|---|---|
| Br.COc1ccc(/C=C/CN)cc1 | 20.0 ± 0.9 | 43.9 ± 0.9 |
| COC1=CC[C@]2(C=C1)NCC[C@H]2Br | 21.8 ± 0.9 | 83.7 ± 2.2 |
| C=N.COc1ccc(C(C)Br)cc1 | 22.2 ± 0.9 | 86.5 ± 2.2 |

* * *

CC(C)(C)CC(Br)C(N)=O

| product | reaction energy (kcal/mol) | barrier (kcal/mol) |
|---|---|---|
| CC(C)(C)CC(Br)C(=N)O | 12.6 ± 0.7 | 47.1 ± 0.7 |
| Br.CC(C)(C)/C=C/C(N)=O | 16.5 ± 0.7 | 49.3 ± 0.7 |
| CC(C)(C)CCBr.N=C=O | 14.7 ± 0.7 | 86.3 ± 0.7 |
| CC1(C)C[C@H](Br)[C@](N)(O)C1 | 6.7 ± 0.7 | 86.7 ± 0.7 |

* * *

NC(Br)CCCl

| product | reaction energy (kcal/mol) | barrier (kcal/mol) |
|---|---|---|
| [Br-].[NH2+]=CCCCl | 10.8 ± 0.5 | 22.4 ± 0.5 |
| Br.N/C=C\CCl | 20.2 ± 0.4 | 29.7 ± 0.4 |
| C=CC(N)Br.Cl | 19.0 ± 0.4 | 61.0 ± 0.4 |
| Br.N/C=C/CCl | 21.0 ± 0.4 | 71.0 ± 0.4 |

* * *

COC(Br)CCF

| product | reaction energy (kcal/mol) | barrier (kcal/mol) |
|---|---|---|
| Br.CO/C=C\CF | 24.3 ± 0.5 | 39.5 ± 0.5 |
| Br.CO/C=C/CF | 21.8 ± 0.5 | 40.7 ± 0.5 |
| C=CC(Br)OC.F | 14.6 ± 0.5 | 67.5 ± 0.5 |
| CBr.O=CCCF | 8.7 ± 0.5 | 70.8 ± 0.6 |
| COC(CF)CBr | 5.4 ± 0.5 | 74.0 ± 0.6 |
| C.C=CF.O=CBr | 25.7 ± 0.5 | 90.5 ± 0.5 |
| COC1(Br)CC1.F | 23.3 ± 0.5 | 90.8 ± 0.5 |

* * *

CSCC(Br)C(F)F

| product | reaction energy (kcal/mol) | barrier (kcal/mol) |
|---|---|---|
| Br.CS/C=C/C(F)F | 18.6 ± 0.6 | 61.9 ± 0.6 |
| CSC[C@H](F)[C@@H](F)Br | 8.0 ± 0.6 | 64.5 ± 0.6 |
| CSC/C(Br)=C\F.F | 20.5 ± 0.6 | 71.5 ± 0.6 |
| CSC/C(Br)=C/F.F | 20.6 ± 0.6 | 71.5 ± 0.6 |
| CSC(Br)CC(F)F | -1.6 ± 0.6 | 75.9 ± 0.6 |
| C=C(Br)C(F)F.CS | 25.3 ± 0.6 | 77.0 ± 0.6 |
| CSCCC(F)(F)Br | -1.1 ± 0.6 | 81.9 ± 0.6 |

* * *

CC(C)(C)CC(Br)S(C)(=O)=O

| product | reaction energy (kcal/mol) | barrier (kcal/mol) |
|---|---|---|
| C=S(=O)(O)C(Br)CC(C)(C)C | 46.0 ± 0.8 | 63.6 ± 0.8 |
| CC(C)(C)C(Br)CS(C)(=O)=O | -3.4 ± 0.8 | 65.8 ± 0.8 |
| CC(CC(C)(C)C)S(=O)(=O)Br | -6.8 ± 0.8 | 75.8 ± 0.8 |
| CCC(C)(C)C(Br)S(C)(=O)=O | 2.2 ± 0.8 | 109.9 ± 0.8 |

* * *

OB(O)CCBr

| product | reaction energy (kcal/mol) | barrier (kcal/mol) |
|---|---|---|
| C=C.OB(O)Br | 7.3 ± 0.4 | 42.5 ± 0.4 |
| Br.C=CB(O)O | 21.7 ± 0.5 | 57.4 ± 0.5 |
| CCBr.O=BO | 25.9 ± 0.4 | 69.7 ± 0.4 |
| C=CBr.OBO | 37.8 ± 0.4 | 78.0 ± 0.4 |

* * *

[SiH3]CC(Br)Cc1ccccc1

| product | reaction energy (kcal/mol) | barrier (kcal/mol) |
|---|---|---|
| Br[C@H]1C[SiH2][C@@H]2C=CCC(=C2)C1 | 27.6 ± 0.8 | 57.1 ± 0.8 |
| C=C1C=CC=CC1.[SiH3]/C=C/Br | 57.8 ± 0.8 | 74.5 ± 0.8 |
| [SiH3][C@@H]1[C@H]2C=CCC=C2C[C@H]1Br | 21.5 ± 0.8 | 94.6 ± 0.8 |
| [SiH3]CC(Br)C=C1C=CCC=C1 | 26.8 ± 0.8 | 97.6 ± 0.8 |